[4+2] cycloaddition, calculated reaction energy (electronic energies, gas phase; relative to separate molecules; closed-shell steps only; ±4 kJ/mol)

(reaction energy; kJ/mol)
C=C1CC(=N)C1.C=CC(=O)SO → N=C1CC2(CCC=C(SO)O2)C1: -104
C=C(Cl)C(=O)Cl.Fc1ncon1 → FC1=NOC2OC(Cl)=C(Cl)CN12: 38
C=CC(Br)CS.CCC(=N)N=N → CCC1=NN[C@H]([C@@H](Br)CS)CN1: -171
CC#CC#CO.CC1=COSC1 → CC1=C=C=C(O)[C@H]2OSC[C@@]12C: -68
C=C1PCC1=S.CSSNC=S → CSSNC1SCC2=C(CP2)S1: -106
C#CC(Cl)=C=O.C=C(C)P(C)F → CP(F)C1(C)C=C=C(Cl)C(=O)C1: -128
Cc1ccnc(=O)o1.ClC1=CCN=C1 → CC1=C[C@H]2N=C(O1)O[C@]1(Cl)C=NC[C@H]21: 199
C=C1C=CC1F.C=C1N2NC12C → C[C@]12NN1[C@]21CC2=C[C@H](C1)[C@H]2F: -48
C=C(Cl)C(=O)Cl.Fc1ncon1 → O=C(Cl)[C@]1(Cl)CN2O[C@@H]1N=C2F: 14
C=C(C=S)CN.C=CN(S)C=C → C=CN(S)C1CCC(CN)=CS1: -164
C=C(Cl)C(=O)Cl.Fc1ncon1 → FC12CC(Cl)=C(Cl)ON1OC=N2: 141
C=C(Cl)C(=O)Cl.Fc1ncon1 → O=C(Cl)[C@]1(Cl)C[C@H]2N=C(F)N1O2: 18